Lowest calculated barriers found (gas phase, electronic energies; products apart, ions in contact; closed-shell steps only; machine-learned potential)

product, reaction energy, barrier (eV)

# N[C@]1(Cl)/C(=C/S)[C@H]1NS
Cl.NC1=C(C=S)C1NS	0.74 ± 0.03	1.15 ± 0.03  (loss of hydrogen chloride)
[Cl-].[NH2+]=C1/C(=C/S)C1NS	0.84 ± 0.03	1.35 ± 0.03  (dissociation)
N/C(Cl)=C(\C=S)CNS	-1.26 ± 0.03	1.43 ± 0.09

* * *

# CCC1=CC1(C=O)/N=C(\N)O
C=C(CC)/C(C=O)=N\C(=N)O	-0.86 ± 0.03	1.56 ± 0.03

* * *

# C/C=C(\CC)C(C)(O)COC
C=O.CC/C(=C(/C)O)C(C)C	0.34 ± 0.02	3.56 ± 0.02  (loss of formaldehyde)
C/C=C\CC.COCC(C)=O	0.58 ± 0.02	3.71 ± 0.02
C.C/C=C(\CC)C(=O)COC	0.31 ± 0.02	3.79 ± 0.02  (loss of methane)

* * *

# C=C(N)/C(C)=C(/C)NC
C/N=C(C)/C(C)=C(\C)N	-0.20 ± 0.03	0.93 ± 0.03  ([1,5] hydrogen shift)